Computed reactions and their energies (gas phase, electronic energies; products apart; ±3 kJ/mol)

C=N/C=C(\C)OC(C)O

| product | reaction energy (kJ/mol) |
|---|---|
| C=NCC(C)=O.CC=O | 28 |
| C=C(/C=N\C)OC(C)O | 24 |
| C=N/C=C(\C)O.CC=O | 50 |
| C=CO.C=NCC(C)=O | 67 |